Computed reactions, easiest found (gas phase, no zero-point energy; products apart; closed-shell steps only)

reaction, reaction energy, barrier (kcal/mol)
C/C(=C\N)C(C)[SiH3]>>C/C=C(/C)C(N)[SiH3],+5.2 ± 0.5,50.0 ± 0.5
C/C(=C\N)C(C)[SiH3]>>C[C@H]1[SiH2][C@@]1(C)CN,+15.2 ± 0.5,58.0 ± 0.5
NC(F)OCCF>>F.N=COCCF,+10.2 ± 0.5,38.2 ± 0.5
NC(F)OCCF>>N=CF.OCCF,+18.1 ± 0.5,61.2 ± 0.5
NC(F)OCCF>>C=COC(N)F.F,+10.9 ± 0.5,68.2 ± 0.5
NC(F)OCCF>>F.FC1NCCO1,+2.1 ± 0.5,68.5 ± 0.5
NC(F)OCCF>>FCCF.NC=O,+2.3 ± 0.5,72.2 ± 0.5
NC(F)OCCF>>C=CF.NC(O)F,+14.3 ± 0.5,76.7 ± 0.5
CC(N)OC1CC1>>CC=N.OC1CC1,+17.3 ± 0.5,53.9 ± 0.5
CC(N)OC1CC1>>C=CCOC(C)N,-4.0 ± 0.5,70.6 ± 2.1
CC(N)OC1CC1>>C=COC1CC1.N,+19.9 ± 0.5,77.5 ± 0.5
CC(N)OC1CC1>>C1=CC1.CC(N)O,+42.3 ± 0.5,85.4 ± 0.5
CC(N)OC1CC1>>C.N=COC1CC1,+11.1 ± 0.5,89.4 ± 2.1
CCC1(C#N)[C@H](C)O[C@H]1C>>C=COC(C)C(=C=N)CC,+28.4 ± 0.7,61.7 ± 0.7
CCC1(C#N)[C@H](C)O[C@H]1C>>C=C[C@@](C#N)(CC)[C@H](C)O,-1.6 ± 0.7,66.5 ± 0.7
C=NC(=C=CC)C(C)C>>C/C=C1/CN=C1C(C)C,-12.3 ± 0.6,29.5 ± 0.6
C=NC(=C=CC)C(C)C>>C/N=C(\C1=CC1)C(C)C,+18.0 ± 0.6,57.9 ± 0.7
C=NC(=C=CC)C(C)C>>C=C/C=C(\N=C)C(C)C,-14.1 ± 0.6,69.2 ± 0.6
C=NC(=C=CC)C(C)C>>C#C/C(=N\CC)C(C)C,-2.1 ± 0.6,73.1 ± 0.7
C=C(CO)NC(N)=O>>C=C(CO)N=C=O.N,+22.3 ± 0.6,50.8 ± 0.6
C=C(CO)NC(N)=O>>C=C(CO)[NH2+]C(=N)[O-],+31.5 ± 0.6,51.7 ± 0.6
C=C(CO)NC(N)=O>>C=C(N)CO.N=C=O,+21.4 ± 0.6,52.6 ± 0.6
C=C(CO)NC(N)=O>>CC(=N)CO.N=C=O,+15.7 ± 0.6,61.6 ± 0.6
C=C(CO)NC(N)=O>>C/C(CO)=N/C(N)=O,-1.5 ± 0.6,63.5 ± 0.6
C=C(CO)NC(N)=O>>C#CCO.N=C(N)O,+52.8 ± 0.6,74.8 ± 0.6
C=C(CO)NC(N)=O>>C=C=NC(N)=O.CO,+38.8 ± 0.6,123.6 ± 0.6
C=NC(CN)(CO)CO>>OCC1(CO)CNCN1,-7.6 ± 0.6,52.4 ± 0.6
C=NC(CN)(CO)CO>>C/N=C(/CN)CO.C=O,+20.8 ± 0.6,55.4 ± 0.6
C=NC(CN)(CO)CO>>C=N.CN=C(CO)CO,+23.5 ± 0.6,58.7 ± 0.6
C=NC(CN)(CO)CO>>C=N.NC=C(CO)CO,+20.7 ± 0.6,78.0 ± 0.6
C=NC(CN)(CO)CO>>C=N.C=NC(CO)CO,+24.6 ± 0.6,105.8 ± 0.7
CCOC(=O)C(=O)S>>CCOC(=O)C(O)=S,+1.7 ± 0.6,35.0 ± 0.6
CCOC(=O)C(=O)S>>C=C.O=C(O)C(=O)S,+19.7 ± 0.6,52.5 ± 0.6
CCOC(=O)C(=O)S>>CCOC=O.O=C=S,-9.4 ± 0.6,72.2 ± 0.6